Easiest reactions found, calculated (gas phase, no zero-point energy; reactants and products apart; closed-shell steps only; machine-learned potential)

reaction, reaction energy, barrier (kcal/mol)
CC(C)(N)C(=C=O)CSN >> CC(C)(N)C1=C(O)NSC1  -6 ± 1  37 ± 1
CC(C)(N)C(=C=O)CSN >> CC(C)=N.NSCC#CO  47 ± 1  42 ± 1
CC(C)(N)C(=C=O)CSN >> C=C(C)N.NSCC#CO  51 ± 1  56 ± 1
CC(C)(N)C(=C=O)CSN >> CC(C)(N)C(=C=O)C=S.N  1 ± 1  56 ± 1
CC(C)(N)C(=C=O)CSN >> CC(C)=N.NSCC=C=O  17 ± 1  58 ± 1
CC(C)(N)C(=C=O)CSN >> C[C@@]1(N)C[C@]1(C=O)CSN  4 ± 1  65 ± 1
C=C1C=CCSC1 >> CC1=CC=CSC1  -4 ± 1  62 ± 1
C=C1C=CCSC1 >> C1=C2CSCC1C2  47 ± 1  71 ± 1
C=C1C=CCSC1 >> C=CCC(=C)C=S  19 ± 1  77 ± 1
N/C=C/B1CC1.N=CC(=O)CF >> N=C[C@@H](B1CC1)[C@@](O)(C=N)CF  -11 ± 1  14 ± 1
N/C=C/B1CC1.N=CC(=O)CF >> NC1OC(CF)=C[NH+]2C1[B-]21CC1  -17 ± 1  31 ± 1
N/C=C/B1CC1.N=CC(=O)CF >> N=C/C(=C\F)OC(N)CB1CC1  3 ± 1  34 ± 1
N/C=C/B1CC1.N=CC(=O)CF >> N=CC(NCC(=O)CF)B1CC1  -4 ± 1  38 ± 1
N/C=C/B1CC1.N=CC(=O)CF >> N=C[C@@H](CF)O[C@H](C=N)B1CC1  9 ± 1  52 ± 1
C=C(F)C(=O)C[SiH3] >> CC1(F)[SiH2]CC1=O  0 ± 1  55 ± 2
C=C(F)C(=O)C[SiH3] >> C=C(F)/C(O)=C/[SiH3]  7 ± 1  62 ± 1
C=C(F)C(=O)C[SiH3] >> C=CC(=O)C[SiH2]F  -51 ± 1  66 ± 1
C=C(F)C(=O)C[SiH3] >> C=C(F)C=O.C=[SiH2]  50 ± 1  71 ± 1
C=C(F)C(=O)C[SiH3] >> C#CC(=O)C[SiH3].F  29 ± 1  77 ± 1
C=C(F)C(=O)C[SiH3] >> C=[SiH2].CC(F)=C=O  63 ± 1  77 ± 1